Isomers, calculated energies in kJ/mol (electronic energies, gas phase; best shapes found; ±9 kJ/mol)

isomer,energy
CO[C]/C=C\C#N,0
COC1=CC=C=N1,55
COC1=NC=C=C1,64
C1=CC2COC1=N2,139
COC1=NC#CC1,162